Calculated relative energies of isomers, kcal/mol (electronic energies, gas phase; best shapes found; ±0.6 kcal/mol)

isomer,energy
O=C1SC/C(=C\O)C1=O,0
C=C(C(=O)O)C(=O)C=S,10
C=C(C=O)C(=O)C(=O)S,16
C=C1C(=O)C(=S)OC1O,16
C=C(C=O)C(=O)C(O)=S,18
C=CC(=O)C(=S)OC=O,21
C[C@@]12O[C@@H]1OC(=S)C2=O,29
C=C=C(O)C(=S)OC=O,39

isomer,energy
C[SiH](F)C/C=C/N,0
C[SiH2]CCC(=N)F,41
C=C([SiH2]C)C(N)F,49
C[SiH2]C/C=C(/N)F,50
C[Si@@H]1C[C@@H]1[C@H](N)F,58

isomer,energy
CC1(C)CCCC1,0
C=CC(C)(C)CC,16
CC1CCC1(C)C,17
C[C@@H]1[C@@H](C)C1(C)C,20
CC[C@@]1(C)C[C@@H]1C,21

isomer,energy
CN/N=C(/C)Br,0
C=NNC(C)Br,3
C/N=N/C(C)Br,6
CN/N=C(\C)Br,7
C/N=N/CCBr,8

isomer,energy
CC/C(C)=C/C(C)=C\F,0
C=C(/C=C(/C)CF)CC,2
CC[C@@]1(C)C=C(C)[C@H]1F,5

isomer,energy
NC(=O)[C@@H](F)[C@H](O)S,0
N=C(O)[C@@H](F)[C@H](O)S,14
N[C@]1(O)O[C@H](S)[C@@H]1F,26

isomer,energy
O=NOC1CC(=O)CC=N1,0
C=C/N=C\CC(=O)ON=O,13
O=NO[C@@]12CC=N[C@@H](C1)O2,19

isomer,energy
CC(C)=C(F)/C=C\S,0
CC(C)=C(F)C1CS1,0
C=C(C)/C(F)=C/CS,0
C=C(C)/C(F)=C/SC,2

isomer,energy
CC[C@@H]1OCC[C@H]1S,0
CC/C=C(\S)CCO,8
C/C=C/C(S)CCO,10

isomer,energy
CC1(C)NCC(N)N1,0
CC(C)(N)/N=C/CN,8
CC(C)(N)N/C=C/N,11